Computed barriers for different R in [R]CC(C=O)N=O ([1,3] hydrogen shift) (gas phase, electronic energies; lowest routes found; ±0.6 kcal/mol)

R = bromo: O=CC(CBr)N=O → O=C/C(CBr)=N\O

R,barrier relative to R = H / kcal/mol,reaction energy / kcal/mol
H,0.0,-18.4
methylthio,0.3,-19.5
bromo,-0.1,-18.3
isopropyl,-1.3,-18.4
2-furyl,0.6,-17.3
(R = H: 50.9 kcal/mol)